Calculated reactions, lowest barriers found (electronic energies, gas phase; products apart; closed-shell steps only; from a machine-learned potential)

# C=CSC(C=C)S(C)(=O)=O
- CS(=O)(=O)/C=C\CCC=S: barrier 30.9 ± 0.7 kcal/mol, energy change -0.8 ± 0.7 kcal/mol
- CS(=O)(=O)/C=C/CCC=S: barrier 32.3 ± 0.7 kcal/mol, energy change -2.4 ± 0.7 kcal/mol
- C=CC(/[S+]=C\C)=S(C)(=O)[O-]: barrier 55.3 ± 0.7 kcal/mol, energy change +25.8 ± 0.7 kcal/mol
- C=CC=S(C)(=O)OCC=S: barrier 64.5 ± 0.7 kcal/mol, energy change +49.2 ± 0.7 kcal/mol
- C=C.C=CC(=S)S(C)(=O)=O: barrier 67.2 ± 2.1 kcal/mol, energy change +23.1 ± 0.7 kcal/mol
- C=CC1SCCOS1(=C)=O: barrier 73.9 ± 0.7 kcal/mol, energy change +36.0 ± 0.7 kcal/mol
- C=CC1[SH+][CH-]COS1(=C)=O: barrier 93.6 ± 0.7 kcal/mol, energy change +93.2 ± 0.7 kcal/mol

# C=CC(S/C=C\CCl)c1ccc(N)cc1
- Nc1ccc(/C=C\CC(C=S)CCl)cc1: barrier 32.0 ± 1.1 kcal/mol, energy change -3.1 ± 1.1 kcal/mol
- C/C=C/c1ccc(N)cc1.S=C=CCCl: barrier 40.4 ± 1.1 kcal/mol, energy change +20.1 ± 1.1 kcal/mol

# C=CC(S/C=C\F)C(C)(C)C
- CC(C)(C)/C=C/CC(F)C=S: barrier 24.9 ± 0.8 kcal/mol, energy change -4.3 ± 0.8 kcal/mol
- C/C=C/C(C)(C)C.FC=C=S: barrier 46.8 ± 0.8 kcal/mol, energy change +31.6 ± 0.8 kcal/mol

# C=CC(N)S/C=C/C(N)=O
- N/C=C/CC(C=S)C(N)=O: barrier 24.6 ± 0.7 kcal/mol, energy change -3.3 ± 0.7 kcal/mol
- C=CC(N)S/C=C/C(=N)O: barrier 47.6 ± 0.7 kcal/mol, energy change +12.5 ± 0.7 kcal/mol
- NC(=O)[C@@H](C=S)[C@H]1C[C@@H]1N: barrier 55.5 ± 0.7 kcal/mol, energy change +7.3 ± 0.7 kcal/mol
- C=CSC(N)C=C.N=C=O: barrier 74.0 ± 0.7 kcal/mol, energy change +18.6 ± 0.7 kcal/mol

# C=CC(N)S/C=C/c1ccc(C)cc1
- Cc1ccc(CC2CC=C(N)S2)cc1: barrier 59.3 ± 1.0 kcal/mol, energy change -23.4 ± 1.0 kcal/mol

# C=CC(CCl)S/C=C/C(C)=O
- CC(=O)C(C=S)C/C=C\CCl: barrier 30.7 ± 0.8 kcal/mol, energy change +0.4 ± 0.8 kcal/mol
- C/C=C/CCl.CC(=O)C=C=S: barrier 42.0 ± 0.8 kcal/mol, energy change +18.5 ± 0.8 kcal/mol
- CC(=O)C1CC=C(CCl)SC1: barrier 60.5 ± 0.8 kcal/mol, energy change -21.2 ± 0.8 kcal/mol
- C=CC(=C)S/C=C/C(C)=O.Cl: barrier 62.9 ± 0.8 kcal/mol, energy change +13.5 ± 0.8 kcal/mol
- C=C=CCCl.CC(=O)CC=S: barrier 63.0 ± 0.8 kcal/mol, energy change +37.0 ± 0.8 kcal/mol
- C=CC(CCl)SC=C=C(C)O: barrier 69.3 ± 0.8 kcal/mol, energy change +28.4 ± 0.8 kcal/mol

# C=CSC(C=C)c1ccc(C(F)(F)F)cc1
- C=C/C=C1/C=CC(C(F)(F)F)=CC1CC=S: barrier 38.8 ± 1.1 kcal/mol, energy change +20.9 ± 1.1 kcal/mol
- C/C=C/c1ccc(C(F)(F)F)cc1.C=C=S: barrier 42.4 ± 1.1 kcal/mol, energy change +16.8 ± 1.1 kcal/mol
- C=C/C=C1/C=CC(C(F)(F)F)=CC1.C=C=S: barrier 63.0 ± 1.1 kcal/mol, energy change +45.1 ± 1.1 kcal/mol

# C=CC(CC(=O)O)S/C=C/C(F)(F)F
- O=C(O)C/C=C/CC(C=S)C(F)(F)F: barrier 30.9 ± 1.0 kcal/mol, energy change -2.2 ± 1.0 kcal/mol
- C=C=CCC(=O)O.FC(F)(F)CC=S: barrier 60.6 ± 1.0 kcal/mol, energy change +33.4 ± 1.0 kcal/mol
- C[C@@H]1OC(=O)C[C@@H]1S/C=C/C(F)(F)F: barrier 61.4 ± 1.0 kcal/mol, energy change -8.9 ± 1.0 kcal/mol
- O=C1CC(S/C=C/C(F)(F)F)CCO1: barrier 66.5 ± 1.0 kcal/mol, energy change -4.6 ± 1.0 kcal/mol
- C=CC(CC(=O)O)SC=C=C(F)F.F: barrier 88.1 ± 1.0 kcal/mol, energy change +45.9 ± 1.0 kcal/mol

# C=CSC(C=C)c1ccc(C)cc1
- Cc1ccc(/C=C/CCC=S)cc1: barrier 27.3 ± 0.9 kcal/mol, energy change -5.6 ± 0.9 kcal/mol
- C/C=C/c1ccc(C)cc1.C=C=S: barrier 41.4 ± 0.9 kcal/mol, energy change +17.4 ± 0.9 kcal/mol

# C=CSC(C=C)c1ccc(Cl)cc1
- C/C=C/c1ccc(Cl)cc1.C=C=S: barrier 41.6 ± 0.9 kcal/mol, energy change +17.0 ± 0.9 kcal/mol
- C=C[C@@H]1S[C@H]2C[C@H]3C=C1[C@@H]2C=C3Cl: barrier 46.5 ± 0.9 kcal/mol, energy change +18.8 ± 0.9 kcal/mol
- C=C=Cc1ccc(Cl)cc1.CC=S: barrier 53.9 ± 0.9 kcal/mol, energy change +27.8 ± 0.9 kcal/mol
- C=CS[C@@]1(C=C)[C@@H]2C=C(Cl)C=C[C@@H]21: barrier 76.6 ± 2.2 kcal/mol, energy change +35.0 ± 0.9 kcal/mol

# C=CCS/C=C\N
- C=CCC(N)C=S: barrier 31.7 ± 0.5 kcal/mol, energy change +4.7 ± 0.5 kcal/mol
- NC1CC=CSC1: barrier 63.6 ± 0.5 kcal/mol, energy change -17.8 ± 0.5 kcal/mol
- C=C=C.NCC=S: barrier 63.9 ± 0.5 kcal/mol, energy change +41.2 ± 0.5 kcal/mol

# C=CC(CO)S/C=C/C#CC
- CC#CC(C=S)C/C=C/CO: barrier 28.8 ± 0.8 kcal/mol, energy change +2.6 ± 0.8 kcal/mol
- C/C=C/CO.CC#CC=C=S: barrier 43.1 ± 0.8 kcal/mol, energy change +23.6 ± 0.8 kcal/mol
- C=O.CC#C/C=C/S/C=C/C: barrier 47.3 ± 0.8 kcal/mol, energy change +18.2 ± 0.8 kcal/mol
- C=C/C=C\O.CC#CCC=S: barrier 51.1 ± 0.8 kcal/mol, energy change +19.7 ± 0.8 kcal/mol
- C=C[C@@H]1CO[C@H](CC#CC)S1: barrier 58.1 ± 0.8 kcal/mol, energy change -10.2 ± 0.8 kcal/mol
- CC#CC1CC=C(CO)SC1: barrier 58.2 ± 0.8 kcal/mol, energy change -20.8 ± 0.8 kcal/mol
- C=C=CCO.CC#CCC=S: barrier 61.7 ± 0.8 kcal/mol, energy change +37.9 ± 0.8 kcal/mol